Ring opening, calculated barrier and reaction energy (gas phase, electronic energies; closed-shell steps only; from a machine-learned potential)

(barrier, reaction energy; kcal/mol)
CC1C=C1P | C/C=C\C#[PH2] | 32.8 ± 0.4 | 25.4 ± 0.4
CS[C@]1(C)C=C(C)[C@H]1C | C/C=C(C)\C=C(\C)SC | 41.6 ± 0.7 | -6.6 ± 0.6
CC1C=C(C(=N)SC#N)N1 | C/C=C/C(=N)C(=N)SC#N | 33.8 ± 0.7 | -16.3 ± 0.7
O=N[C@]12NN[C@H]1P2 | O=NC1=[PH]=CNN1 | 11.7 ± 0.5 | -12.3 ± 2.1
CC(=O)C1=CSC1CO | CC(=O)/C(C=S)=C\CO | 27.4 ± 0.7 | 7.0 ± 0.7
FCN1CC1P | C=[N+]([CH-]P)CF | 42.6 ± 0.4 | 21.8 ± 0.4
C1=NCCN1 | C=N[CH-][NH+]=C | 55.3 ± 0.4 | 47.0 ± 0.3
CC1=CNSC1C | C/C=C(C)/C=[NH+]\[S-] | 29.9 ± 0.5 | 13.7 ± 0.5
CC1=C(O)C(=N)O1 | CC(=O)C(O)=C=N | 16.0 ± 0.5 | -9.8 ± 0.5
NC1ON=C(C=O)C2=C1CC2 | N/C=C1/CC/C1=C(\C=O)N=O | 19.9 ± 0.8 | 5.1 ± 0.8
CC1=NCC1(C)C=O | C=N/C(C)=C(/C)C=O | 27.2 ± 0.6 | -2.7 ± 0.6
CN1C=NC1(N)C=N | C/N=C/N=C(/N)C=N | 5.0 ± 0.6 | -21.5 ± 0.6
CC1=CC=C2CC1N2 | C=C1C=CC(C)=CN1 | 5.8 ± 0.6 | -79.7 ± 0.6